Calculated reactions (gas phase, electronic energies; relative to separate molecules; closed-shell steps only; from a machine-learned potential)

reaction, barrier (kcal/mol)
C=C(C)C(C#N)CF -> C=C(C)C(=C)C#N.F | 61.8 ± 0.6
C=C(C)C(C#N)CF -> CC1=C(CF)C=NC1 | 76.3 ± 2.1
C=C(C)C(C#N)CF -> C=C(C)C1(CF)C=N1 | 78.1 ± 2.1
C=C(C)C(C#N)CF -> C#CC.N=C=CCF | 83.7 ± 0.6
C=C(C)C(C#N)CF -> C=C(C)CC(F)C#N | 93.5 ± 0.6
FCCCCOC=S -> C=CCCF.O=CS | 47.2 ± 0.6
FCCCCOC=S -> C=CCCOC=S.F | 68.6 ± 0.6
FCCCCOC=S -> FC[C@H]1CCO[C@@H]1S | 71.4 ± 0.6
FCCCCOC=S -> OCCC(C=S)CF | 96.7 ± 0.6
CP(C)CC(C#N)C(F)F -> CP(C)C/C(C#N)=C/F.F | 68.8 ± 0.7
CP(C)CC(C#N)C(F)F -> CP(C)C[C@H](F)[C@@H](F)C#N | 102.8 ± 0.7
N#CC(Cl)CCO -> N=C1OCCC1Cl | 64.5 ± 0.5
N#CC(Cl)CCO -> Cl.N#C/C=C\CO | 64.5 ± 0.5
N#CC(Cl)CCO -> C=CC(Cl)C#N.O | 69.1 ± 0.5
N#CC(Cl)CCO -> C=CO.N=C=CCl | 75.1 ± 0.5
N#CC(Cl)CCO -> OCCC1N=C1Cl | 76.1 ± 2.1
N#CC(Cl)CCO -> C=O.CC(Cl)C#N | 98.1 ± 0.5
C[C@]1(O)OCS[C@H]1O -> CC(=O)C(O)SCO | 42.9 ± 0.6
C[C@]1(O)OCS[C@H]1O -> CC(O)(C=O)OCS | 48.6 ± 0.6
C=NC(C)CN.O[C@]12C[C@H]1NN2 -> C=NC(C)CN.NNC1CC1=O | 23.6 ± 0.9
C=NC(C)CN.O[C@]12C[C@H]1NN2 -> C[C@@H](CN)NCN1N[C@@H]2C[C@@]21O | 46.9 ± 0.9
NC1=C2CCC(C2)N1 -> N=C1N[C@H]2CC[C@@H]1C2 | 24.8 ± 0.6
NC1=C2CCC(C2)N1 -> C=CCC(=C)C(=N)N | 38.0 ± 2.1
NC1=C2CCC(C2)N1 -> N=C=C1CCC(N)C1 | 50.0 ± 0.6
CC1(O[SiH3])OC1=C=S -> C/C(O[SiH3])=C(\[O-])C#[S+] | 15.9 ± 2.1
CC1(O[SiH3])OC1=C=S -> CC(=O)C(=C=S)O[SiH3] | 15.9 ± 0.6